Loss of hydrogen fluoride, calculated (gas phase, electronic energies; products apart; closed-shell steps only; ±0.6 kcal/mol)

barrier, reaction energy in kcal/mol
O=P(O)(O)OCC(F)F → F.O=P(O)(O)O/C=C\F: 76.3, 23.0
C=C(Br)C#CC(C)(F)S → C=C(Br)C#CC(C)=S.F: 44.4, 5.5
N[C@H](CO)[C@H](C=O)CF → C=C(C=O)C(N)CO.F: 59.7, 8.4
CC(F)(CO)CF → C=C(CO)CF.F: 58.7, 18.3
C#CN(C)C(F)(Cl)CC → C#CN(C)/C(Cl)=C\C.F: 57.5, 20.3
CC(F)C1=C(F)CC1 → C=CC1=C(F)CC1.F: 57.5, 11.1
O=C(F)C(O)F → F.O=CC(=O)F: 53.0, 13.9
C=N[C@H](CO)C[C@H](C)F → C=NC(/C=C/C)CO.F: 61.9, 16.3